Calculated reaction path (gas phase, no zero-point energy; machine-learned potential, ±0.02 eV)

O/C(=C/[SiH3])CC#C[SiH3] → C=C=C[SiH3].O=C=C[SiH3]

Start (Å)
O 1.2 -1.2 -1.0
C 0.3 -1.2 0.0
C 0.3 -2.4 0.8
Si -0.9 -2.6 2.2
C -0.5 -0.0 0.3
C -0.1 1.1 -0.4
C 0.2 2.1 -1.1
Si 0.8 3.5 -2.1
H 1.2 -0.3 -1.4
H 0.9 -3.2 0.4
H -0.7 -3.9 2.8
H -2.3 -2.5 1.8
H -0.7 -1.6 3.2
H -1.6 -0.3 0.1
H -0.5 0.2 1.4
H 0.4 4.7 -1.4
H 0.1 3.5 -3.4
H 2.2 3.4 -2.3

Saddle point (Å), 2.08 eV above the start
O 1.2 -0.9 -1.1
C 0.5 -1.2 -0.1
C 0.2 -2.3 0.7
Si -0.9 -2.5 2.1
C -0.8 0.1 0.5
C -0.3 1.1 -0.3
C 0.4 1.6 -1.2
Si 0.9 3.1 -2.1
H 1.0 0.5 -1.4
H 0.9 -3.1 0.4
H -0.7 -3.8 2.7
H -2.3 -2.4 1.8
H -0.7 -1.5 3.2
H -1.7 -0.3 0.2
H -0.5 0.2 1.5
H 0.5 4.3 -1.3
H 0.2 3.1 -3.4
H 2.4 3.2 -2.3

Product (Å), 0.58 eV from the start
O 1.5 -1.5 -1.1
C 1.1 -2.2 -0.3
C 0.7 -3.1 0.6
Si -0.5 -2.6 1.9
C -1.0 0.8 0.7
C -0.3 1.2 -0.4
C 0.4 1.6 -1.4
Si 0.3 3.4 -1.9
H 1.0 0.9 -1.9
H 1.1 -4.1 0.5
H -0.6 -3.8 2.8
H -1.8 -2.2 1.4
H 0.0 -1.5 2.8
H -2.0 0.4 0.5
H -0.6 0.8 1.7
H -0.5 4.1 -1.0
H -0.2 3.5 -3.3
H 1.7 3.9 -1.9

Changing bonds at start, saddle and product (Å; atoms numbered as listed): O1–H9 0.97, 1.53, 2.51; C2–C5 1.52, 1.92, 3.84; C7–H9 2.52, 1.20, 1.09